Easiest computed reactions found for C[Si](C)(Cl)COC(F)(F)F, by partner (electronic energies, gas phase; reactants and products apart; closed-shell steps only; from a machine-learned potential)

| partner | products | barrier (kJ/mol) | reaction energy (kJ/mol) |
|---|---|---|---|
| borane | BC(OC(F)(F)F)[Si](C)(C)Cl.[H][H] | 86 ± 3 | -3 ± 3 |
| hydroxyborane | C[Si](C)(COC(F)(F)F)[OH+][BH2-]Cl | 87 ± 4 | -7 ± 4 |
| dimethylborane | CB(C)C[Si](C)(Cl)COC(F)(F)F.[H][H] | 124 ± 4 | -5 ± 4 |
| nitrone | CN(CCOC(F)(F)F)O[Si](C)(C)Cl | 175 ± 4 | -203 ± 4 |
| boron trifluoride | CB(F)F.C[Si](F)(Cl)COC(F)(F)F | 208 ± 4 | -8 ± 4 |
| hydrazine | COC(F)(F)F.C[Si](C)(Cl)NN | 215 ± 4 | -73 ± 4 |
| vinyl alcohol | C[Si](C)(Cl)CC(O)COC(F)(F)F | 217 ± 4 | -117 ± 4 |
| phosphine | C[Si](C)(Cl)CP.OC(F)(F)F | 329 ± 9 | -68 ± 3 |
| 2-methoxybutadiene | C=C(CCC[Si](C)(Cl)COC(F)(F)F)OC | 372 ± 5 | -80 ± 5 |
| ethanol | CCOC(F)(F)F.C[Si](C)(Cl)CO | 405 ± 4 | -1 ± 4 |